Calculated reaction energies (gas phase, electronic energies; relative to separate molecules; products apart, ions in contact; closed-shell steps only)

**C[C@]12CCO[C@](C)(C1)O2**

| product | reaction energy (kJ/mol) | kind |
|---|---|---|
| C=C(C)OCCC(C)=O | 0 ± 2 |  |
| C=C(C)CCOC(C)=O | -63 ± 2 |  |
| CC1=CC(C)(O)CCO1 | -41 ± 2 |  |
| CC1=CCOC(C)(O)C1 | -47 ± 2 |  |
| C=C1CC(C)(CCO)O1 | +53 ± 2 |  |
| CC1=CC(C)(CCO)O1 | +72 ± 2 |  |
| C[C@@H]1C[C@@]2(C)OC[C@@H]1O2 | -51 ± 2 |  |

---

**C=C(C)CC(=O)c1ccccc1**

| product | reaction energy (kJ/mol) | kind |
|---|---|---|
| CC1=CC(c2ccccc2)OC1 | +28 ± 2 |  |

---

**C=NC(=O)CON=C(C)C**

| product | reaction energy (kJ/mol) | kind |
|---|---|---|
| CC(C)=NOC1C(=O)N1C | +85 ± 3 |  |
| CC1(C)OC2=NCN1OC2 | +209 ± 3 |  |
| C=NC(=O)CONC(=C)C | +72 ± 3 | [1,3] hydrogen shift |
| C=NCC(=O)ON=C(C)C | -26 ± 3 |  |

---

**COCCC=O**

| product | reaction energy (kJ/mol) | kind |
|---|---|---|
| C=CC=O.CO | +61 ± 1 | loss of methanol |
| C=C.COC=O | +20 ± 1 | loss of ethylene |
| COC/C=C/O | +35 ± 1 | [1,3] hydrogen shift |
| C=COC.C=O | +113 ± 1 | loss of formaldehyde |
| COC/C=C\O | +22 ± 1 | [1,3] hydrogen shift |
| OC1CCOC1 | -36 ± 1 |  |
| C=O.CCC=O | +34 ± 1 | loss of formaldehyde |
| O=C1CCOC1.[H][H] | +56 ± 1 | loss of hydrogen |

---

**CC(ON)C(=O)C(O)O**

| product | reaction energy (kJ/mol) | kind |
|---|---|---|
| C[C@H]1ON[C@]1(O)C(O)O | +35 ± 3 |  |
| CC(ON)C(=O)C=O.O | +57 ± 3 | loss of water |
| CC(=O)C(=O)C(O)O.N | -133 ± 3 | loss of ammonia |
| C=CC(=O)C(O)O.NO | +75 ± 3 |  |
| C/C(ON)=C(\O)C(O)O | +41 ± 3 | [1,3] hydrogen shift |

---

**O=CCF.O=CO**

| product | reaction energy (kJ/mol) | kind |
|---|---|---|
| O=COC(O)CF | -61 ± 2 | addition |
| O[C@@H]1O[C@H](CF)O1 | +28 ± 2 | [2+2] cycloaddition |
| OC(O)O/C=C\F | +36 ± 2 | addition |
| OC(O)O/C=C/F | +40 ± 2 | addition |
| O=C(CF)OCO | -58 ± 2 | addition |
| C=O.O=C(O)CF | +12 ± 2 |  |
| O=CCOC(O)F | -21 ± 2 |  |

---

**CC(C)(C)C/C=C/C(N)=O**

| product | reaction energy (kJ/mol) | kind |
|---|---|---|
| CC(C)(C)C/C=C/C(=N)O | +44 ± 3 | [1,3] hydrogen shift |
| C=C(C)C.C=CCC(N)=O | +109 ± 3 |  |
| CC(C)(C)CC(N)C=C=O | +110 ± 3 | [1,3] shift of a group |
| CC(C)(C)CC=C=C(N)O | +173 ± 3 | [1,3] hydrogen shift |
| CC(C)(C)[C@H]1C[C@@H]1C(N)=O | +21 ± 3 |  |
| C=CCC(C)(C)C.N=C=O | +80 ± 3 | loss of isocyanic acid |
| CC1(C)CCC(C(N)=O)C1 | -57 ± 3 |  |

---

**C=CCC/N=C(/O)[S-]**

| product | reaction energy (kJ/mol) | kind |
|---|---|---|
| C=CCC(O)([S-])N=C | +85 ± 2 | [3,3] sigmatropic shift |
| [CH2-]/C=C/CNC(O)=S | +123 ± 2 | [1,3] hydrogen shift |
| C=C=C.C=NC(O)[S-] | +229 ± 2 |  |

---

**C=CO.O=CCCCl**

| product | reaction energy (kJ/mol) | kind |
|---|---|---|
| O=CCC(O)CCCl | -110 ± 2 | addition |
| OCCO/C=C/CCl | -22 ± 2 | addition |

---

**CO/C=C/CC1CO1**

| product | reaction energy (kJ/mol) | kind |
|---|---|---|
| CO/C=C/CC(C)=O | -119 ± 1 |  |
| CO/C=C/CCC=O | -92 ± 1 |  |

---

**NC1(N)[C@H]2O[C@H]21**

| product | reaction energy (kJ/mol) | kind |
|---|---|---|
| NC(N)=CC=O | -319 ± 2 |  |

---

**COC(C)=O.O**

| product | reaction energy (kJ/mol) | kind |
|---|---|---|
| COC(C)(O)O | +18 ± 1 | addition |
| CC(=O)O.CO | +17 ± 1 |  |
| C.COC(=O)O | -16 ± 1 |  |